Lowest calculated barriers found (gas phase, electronic energies; reactants and products apart; machine-learned potential)

{"reactant": "C=C[SiH](C)C.NC1(P)CCN1", "reactions_kj_mol": [{"product": "C[SiH](C)CCN1CCC1(N)P", "reaction_energy": -89, "barrier": 189, "error": 3, "type": "addition"}]}
{"reactant": "C=C=NC(=O)O.OOCP", "reactions_kj_mol": [{"product": "O=C(O)/N=C/CPCOO", "reaction_energy": -153, "barrier": 134, "error": 3, "type": "addition"}, {"product": "C=C=NC(O)OPCOO", "reaction_energy": -21, "barrier": 269, "error": 3, "type": "addition"}]}
{"reactant": "C=CNC(Cl)/C=C/C", "reactions_kj_mol": [{"product": "C=C/N=C/C=C/C.Cl", "reaction_energy": 45, "barrier": 88, "error": 3, "type": "loss of hydrogen chloride"}, {"product": "C/C=C/C(Cl)/N=C/C", "reaction_energy": -15, "barrier": 279, "error": 2, "type": "[1,3] hydrogen shift"}]}
{"reactant": "C[C@]1(CBr)O[Si@H]1N", "reactions_kj_mol": [{"product": "C=C(C)O[SiH](N)Br", "reaction_energy": -205, "barrier": 103, "error": 2}, {"product": "C/C(=C\\Br)[SiH](N)O", "reaction_energy": -118, "barrier": 178, "error": 2}, {"product": "C=C(CBr)[SiH](N)O", "reaction_energy": -113, "barrier": 180, "error": 2}, {"product": "C/C(=C/Br)[SiH](N)O", "reaction_energy": -113, "barrier": 190, "error": 2}, {"product": "C=C(C)[SiH](N)OBr", "reaction_energy": 38, "barrier": 256, "error": 9}]}